[1,3] hydrogen shift: 10 computed examples (electronic energies, gas phase; closed-shell steps only; from a machine-learned potential)

barrier, reaction energy in kJ/mol
C[C@@H](CCN)C[C@H](N)CF>>C[C@@H](CCN)C[C@H]([NH3+])[CH-]F  304 ± 3  290 ± 3
CC1CN=CC1=S>>CC1CN=C=C1S  326 ± 9  282 ± 9
CC1=NCC=CC1(C)C>>CC1N=CC=CC1(C)C  379 ± 3  5 ± 3
C[C@@H]1N[C@H](S)[C@H](N=O)O[C@H]1Cl>>C[C@@H]1[NH2+][C@H]([S-])[C@H](N=O)O[C@H]1Cl  147 ± 3  97 ± 3
N/C=C(/O)C(Cl)(CF)CP>>N=C[C@@H](O)[C@](Cl)(CF)CP  290 ± 3  -20 ± 3
ONC=C=C=CBr>>O/N=C/C=C=CBr  195 ± 2  -95 ± 2
C[C@@]1(O)CC(S)=C[C@]1(C)CO>>C[C@]1(CO)CC(=S)C[C@@]1(C)O  246 ± 3  -13 ± 3
[BH3-]O/C(CC(C)=O)=[O+]\C(C)=O>>BOC(CC(C)=O)OC(C)=O  64 ± 3  -155 ± 3
CC1(C(=O)O)OCCC1=O>>CC1(C(=O)O)OCC=C1O  327 ± 2  46 ± 2
O=C1N=C2CC=C2CS1>>O=C1NC2=CC=C2CS1  363 ± 3  126 ± 3